Calculated reaction energies (gas phase, no zero-point energy; products apart; closed-shell steps only)

# CC=C=CC(F)F
1. C/C=C(F)/C=C/F; reaction energy -37 ± 2 kJ/mol  ([1,3] shift of a group)
2. CC#C/C=C/F.F; reaction energy 69 ± 2 kJ/mol  (loss of hydrogen fluoride)
3. C=C/C=C\C(F)F; reaction energy -47 ± 2 kJ/mol  ([1,3] hydrogen shift)
4. CC=C=C=CF.F; reaction energy 126 ± 2 kJ/mol  (loss of hydrogen fluoride)
5. CC=C1[C@H](F)[C@H]1F; reaction energy 83 ± 2 kJ/mol

# C=C=CCC
1. C#CC.C=C; reaction energy 108 ± 1 kJ/mol  (loss of ethylene)
2. C=CC1CC1; reaction energy -18 ± 1 kJ/mol
3. C=C/C=C/C; reaction energy -64 ± 1 kJ/mol  ([1,3] hydrogen shift)
4. C#C/C=C\C.[H][H]; reaction energy 140 ± 1 kJ/mol  (loss of hydrogen)
5. C1=CCCC1; reaction energy -113 ± 1 kJ/mol

# CSCC=C=CC1CC1
1. C=C/C=C\C1CC1.C=S; reaction energy 63 ± 3 kJ/mol
2. C=CC#CC1CC1.CS; reaction energy 88 ± 3 kJ/mol  (loss of methanethiol)
3. CC/C=C/C#CCSC; reaction energy -37 ± 3 kJ/mol